Isomers by computed energy, kcal/mol (gas phase, no zero-point energy; best shapes found; machine-learned potential)

CCC(=O)CNS < CCC(=O)C[NH2+][S-] < CCC1(O)CNS1
0, 11 ± 1, 13 ± 1

O=C=CPCF < C#COCPF < C#COPCF < C=[C-]/[O+]=P/CF
0, 27 ± 1, 34 ± 1, 58 ± 2

C/C=C(\C)CC(C)=O < C[C@@H]1O[C@@]2(C)C[C@@]12C < C=C1C[C@@]1(C)[C@H](C)O
0, 31 ± 1, 32 ± 1

CCCC(C)COC=S < CCCC(C)(C=S)CO < CCC[C@@]1(C)CO[C@H]1S
0, 5 ± 1, 13 ± 1